Easiest reactions found, calculated (gas phase, no zero-point energy; products in contact; machine-learned potential, ±0.3 kcal/mol)

Start: CC(=O)C([O-])OO

| product | reaction energy (kcal/mol) | barrier (kcal/mol) |
|---|---|---|
| CC(=O)[O-].O=CO | -86.5 | 25.1 |
| C=C([O-])C=O.OO | +10.9 | 28.7 |
| C=C([O-])C(=O)O.O | -83.3 | 30.5 |